Calculated reaction energies (electronic energies, gas phase; products apart; closed-shell steps only; ±3 kJ/mol)

reaction, reaction energy (kJ/mol)
OC1=NN(CCl)CCO1 >> O=C1NN(CCl)CCO1  -13
OC1=NN(CCl)CCO1 >> C=C.O=C(O)/N=N/CCl  121
OC1=NN(CCl)CCO1 >> O=C=NN(CCl)CCO  60
OC1=NN(CCl)CCO1 >> OC1=NCN(Cl)CCO1  53
OC1=NN(CCl)CCO1 >> N=C(O)OCC/N=C/Cl  -29